Computed reactant, transition state and product (electronic energies, gas phase; ±0.6 kcal/mol)

CC(CC(N)=O)P(=O)(O)O → CC1CC(N)(O)OP1(=O)O

Reactant (Å):
C 1.996 0.905 -0.032
C 0.556 0.553 0.355
C -0.207 0.102 -0.897
P 0.610 -0.658 1.707
O 1.644 -0.416 2.708
O 0.847 -2.019 0.891
O -0.836 -0.738 2.294
C -1.715 0.112 -0.800
N -2.366 0.321 -1.961
O -2.337 -0.074 0.240
H 2.495 0.043 -0.475
H 2.000 1.714 -0.762
H 2.565 1.210 0.842
H 0.074 1.439 0.775
H 0.089 0.746 -1.728
H 0.094 -0.913 -1.166
H 1.453 -2.586 1.376
H -1.519 -0.536 1.611
H -1.878 0.460 -2.823
H -3.368 0.265 -1.963

Transition state (Å), 30.2 kcal/mol above it:
C 2.128 0.929 -0.114
C 0.692 0.688 0.323
C -0.235 0.484 -0.872
P 0.453 -0.757 1.408
O 1.245 -0.689 2.642
O 0.973 -1.968 0.460
O -1.058 -0.863 1.395
C -1.643 0.142 -0.501
N -2.325 -0.680 -1.252
O -2.358 0.896 0.316
H 2.496 0.087 -0.703
H 2.218 1.833 -0.719
H 2.769 1.035 0.760
H 0.342 1.547 0.903
H -0.311 1.398 -1.472
H 0.162 -0.306 -1.511
H 1.760 -2.349 0.858
H -1.975 0.645 1.193
H -1.856 -1.267 -1.918
H -3.281 -0.875 -1.004

Product (Å), at 15.5 kcal/mol:
C 2.201 0.955 -0.339
C 0.794 0.749 0.196
C -0.281 0.543 -0.872
P 0.554 -0.712 1.220
O 0.912 -0.706 2.633
O 1.261 -1.891 0.407
O -0.998 -0.914 0.888
C -1.499 -0.021 -0.155
N -2.377 -0.707 -1.033
O -2.168 1.014 0.490
H 2.501 0.116 -0.967
H 2.245 1.863 -0.938
H 2.920 1.051 0.472
H 0.500 1.588 0.831
H -0.562 1.461 -1.384
H 0.060 -0.180 -1.615
H 1.804 -2.419 1.000
H -2.522 0.659 1.311
H -1.932 -1.534 -1.408
H -3.219 -0.985 -0.548

Changing bonds at start, saddle and product (Å; atoms numbered as listed): O7–H18 0.99, 1.78, 2.23; O7–C8 3.33, 2.22, 1.46; O10–H18 1.66, 0.99, 0.96


C#CNC#CC=C → C=C=C=C=[NH+][C-]=C ([1,6] hydrogen shift)

Reactant (Å):
C -0.154 3.040 2.223
C 0.024 1.871 2.001
N 0.232 0.560 1.761
C 0.096 0.014 0.537
C -0.014 -0.497 -0.552
C -0.160 -1.054 -1.852
C 0.023 -2.346 -2.151
H -0.308 4.071 2.414
H 0.428 -0.045 2.537
H -0.443 -0.359 -2.633
H 0.309 -3.063 -1.396
H -0.111 -2.697 -3.162

Transition state (Å), 57.1 kcal/mol above it:
C -0.275 1.519 0.377
C 0.079 1.168 1.558
N 0.536 0.097 2.256
C 0.561 -0.986 1.435
C 0.362 -1.211 0.221
C -0.028 -0.822 -0.999
C -0.294 -1.057 -2.274
H -0.562 2.467 -0.040
H 0.604 0.063 3.253
H -0.247 0.573 -0.449
H -0.185 -2.051 -2.684
H -0.627 -0.265 -2.926

Product (Å), at 41.3 kcal/mol:
C -1.422 1.952 1.161
C -0.231 1.557 1.569
N 0.250 0.323 1.847
C 0.237 -0.723 1.010
C 0.488 -0.980 -0.223
C 0.718 -1.388 -1.414
C 0.961 -1.774 -2.648
H -1.593 2.965 0.832
H 0.645 0.177 2.762
H -2.261 1.259 1.172
H 0.536 -2.688 -3.040
H 1.591 -1.186 -3.303

Changing bonds at start, saddle and product (Å; atoms numbered as listed): C6–H10 1.08, 1.52, 4.75; C1–H10 5.93, 1.26, 1.09